Calculated start, saddle point and product (gas phase, electronic energies; machine-learned potential, ±1.8 kJ/mol)

C=C[C@H]1N[C@@H]1F → C=C[CH-]/[NH+]=C/F (ring opening)

Reactant (Å):
C -0.938 -0.937 -0.827
N -0.432 -1.384 0.430
C 0.448 -0.594 -0.459
F -1.175 -1.918 -1.733
C 0.812 0.806 -0.155
C 0.468 1.470 0.946
H -1.696 -0.168 -0.869
H -0.803 -0.826 1.189
H 1.219 -1.202 -0.913
H 1.405 1.304 -0.913
H -0.103 1.012 1.744
H 0.757 2.500 1.086

Transition state (Å), 144 kJ/mol above it:
C -1.202 -1.170 -0.762
N -0.265 -1.150 0.191
C 0.707 -0.419 -0.474
F -1.831 -2.329 -1.031
C 1.039 0.898 -0.048
C 0.339 1.571 0.894
H -1.649 -0.305 -1.221
H -0.395 -1.173 1.196
H 1.237 -0.932 -1.257
H 1.900 1.366 -0.509
H -0.560 1.155 1.328
H 0.644 2.552 1.224

Product (Å), at +95 kJ/mol:
C -1.430 -1.342 -1.044
N -0.488 -0.750 -0.304
C 0.526 0.046 -0.705
F -1.932 -2.478 -0.510
C 1.095 0.983 0.198
C 0.576 1.352 1.393
H -1.353 -1.331 -2.121
H -0.600 -0.845 0.701
H 0.812 -0.019 -1.742
H 2.044 1.406 -0.107
H -0.412 1.045 1.712
H 1.125 1.998 2.059

Bond lengths, start to saddle to product (Å; atoms in order): C1-C3 1.47, 2.07, 2.42